Computed reactions and their energies (electronic energies, gas phase; products apart; ±0.6 kcal/mol)

CC/C(=C\[CH:1]([OH:2])[OH:3])CCl → CC/C(=C\[CH:1]=[O:3])CCl.[OH2:2] (loss of water): broken C1-O2, O3-H4; formed O2-H4; energy change 7 kcal/mol

CC/C(=C\[CH:1](O)O)[CH2:2][Cl:3] → CCC(C=[C:1](O)O)=[CH2:2].[ClH:3] (loss of hydrogen chloride): broken C1-H4, C2-Cl3; formed Cl3-H4; energy change 10 kcal/mol

C[CH2:1]/C(=C\[CH:2](O)[OH:3])CCl → C/[CH:1]=C(/C=[CH:2]/O)CCl.[OH2:3] (loss of water): broken C1-H4, C2-O3; formed O3-H4; energy change 14 kcal/mol

CC/[C:1](CCl)=[CH:2]\C(O)[OH:3] → CC[C@@H:1](CCl)[C@H:2]1[C@@H](O)[O:3]1 (rearrangement): broken O3-H4; formed C1-H4, C2-O3; energy change 15 kcal/mol

CC/C(CCl)=[CH:1]\[CH:2](O)[OH:3] → CCC(CCl)=[C:1]=[CH:2]O.[OH2:3] (loss of water): broken C1-H4, C2-O3; formed O3-H4; energy change 30 kcal/mol

O[CH:3](O)/C=C(/CCl)[CH2:2][CH3:1] → O[C:3](O)=CC(CCl)=[CH2:2].[CH4:1] (loss of methane): broken C1-C2, C3-H4; formed C1-H4; energy change 12 kcal/mol

* * *

CC[C@@:1]1([NH:2]O)[C@@H](C)[O:3]1 → CC/[C:1](C(C)[OH:3])=[N:2]\O (rearrangement): broken C1-O3, N2-H4; formed O3-H4; energy change -22 kcal/mol

CC[C@:1]1([NH:2]O)[C@H](C)[O:3]1 → CC/[C:1](C(C)[OH:3])=[N:2]/O (rearrangement): broken C1-O3, N2-H4; formed O3-H4; energy change -21 kcal/mol

CC[C@@]1(NO)[O:1][C@H:2]1[CH3:3] → CCC(NO)([OH:1])[CH:2]=[CH2:3] (rearrangement): broken O1-C2, C3-H4; formed O1-H4; energy change -9 kcal/mol

CC[C@@:1]1([NH:2][OH:3])O[C@H:4]1C → CC[C:1](O[CH:4](C)[OH:3])=[NH:2] (rearrangement): broken C1-C4, N2-O3; formed O3-C4; energy change -56 kcal/mol

* * *

OC1=CC=C=[N:1][CH2:2]1 → OC(/C=C\C#[N:1])=[CH2:2] (ring opening): broken N1-C2; energy change -48 kcal/mol

O[C:1]1=CC=C=N[CH2:2]1 → O[CH:1]1C=C[C]N=[CH:2]1 ([1,6] hydrogen shift): broken C2-H3; formed C1-H3; energy change 12 kcal/mol

O[C:1]1=CC=[C:2]=NC1 → O[C:1]12C=C[C:2]1=NC2 (ring closure (ring of 4)): formed C1-C2; energy change 31 kcal/mol

C1=C[CH:2]=C([OH:1])CN=1 → C1=C[CH2:2]C(=[O:1])CN=1 ([1,3] hydrogen shift): broken O1-H3; formed C2-H3; energy change -13 kcal/mol

C1=CC=C([OH:1])C[N:2]=1 → C1=CC=C([O-:1])C[NH+:2]=1 ([1,4] hydrogen shift): broken O1-H3; formed N2-H3; energy change -18 kcal/mol